Isomers, calculated energies in kcal/mol (gas phase, electronic energies; best shapes found; machine-learned potential)

CC1CN=C(Cl)C(Cl)=N1  0.0
CC1=NC(Cl)=C(Cl)NC1  2.7 ± 0.7
CC1C=NC(Cl)=C(Cl)N1  5.8 ± 0.6
CN1CC=NC(Cl)=C1Cl  13.9 ± 0.6
CC1=N[C@]2(Cl)[C@@H](Cl)N2C1  16.7 ± 0.6
C[C@H]1C=N[C@@]2(Cl)[C@H](Cl)N12  21.5 ± 0.6
C=N/C(Cl)=C(Cl)\N=C\C  23.3 ± 0.7

C#CS/C(C)=N/O  0.0
C#CSC(C)N=O  16.0 ± 0.5
CC1[N-]OC=C=[S+]1  27.9 ± 0.5

O=NC(=O)C1=CCC1  0.0
C1ON=C2O[C@H]3C[C@@]123  21.4 ± 2.1
O/N=C1/OC2CC=C12  35.0 ± 2.1
O=NC1=C2CCC2O1  42.9 ± 2.1

C[C@H]1OC(=S)S[C@H]1O  0.0
CC(OC=S)C(O)=S  8.8 ± 0.6
CC(C=O)OC(=S)S  12.3 ± 0.6
CCOC(=S)SC=O  13.0 ± 0.6